Calculated reaction energies (electronic energies, gas phase; relative to the pair in contact; products in contact; ±0.3 kcal/mol)

From C=CCOC(C)=O.[OH-]
→ C=CCOC(C)([O-])O: energy change -15.5 kcal/mol  (addition)
→ O.[CH2-]/C=C\OC(C)=O: energy change -6.0 kcal/mol  (hydrogen transfer between molecules)
→ C=[C-]COC(C)=O.O: energy change 3.6 kcal/mol  (hydrogen transfer between molecules)
→ O.[CH-]=CCOC(C)=O: energy change 7.8 kcal/mol  (hydrogen transfer between molecules)
→ [CH2-]C(O)COC(C)=O: energy change 5.8 kcal/mol  (addition)
→ C=CCO.CC(=O)[O-]: energy change -29.8 kcal/mol